Computed reactions, easiest found (gas phase, no zero-point energy; from a machine-learned potential)

**S=C=C1NC2=C(C2)S1**
* S=C=C=[NH+]C1=C([S-])C1, barrier 18.4 ± 0.6 kcal/mol, ΔE 6.0 ± 2.1 kcal/mol
* S[C]C1=NC2=C(C2)S1, barrier 40.0 ± 2.1 kcal/mol, ΔE 21.3 ± 0.6 kcal/mol
* S=CC1=NC2=C(C2)S1, barrier 49.5 ± 2.1 kcal/mol, ΔE -22.4 ± 0.6 kcal/mol

**C1=NCC2CC=C2N=1**
* C=CCC=C=NC#N, barrier 21.2 ± 2.1 kcal/mol, ΔE -25.5 ± 0.6 kcal/mol
* C=CC1=CCN=C=N1, barrier 30.6 ± 0.6 kcal/mol, ΔE -12.8 ± 0.6 kcal/mol
* C1#[N+][C-]2C=CC2CN1, barrier 55.1 ± 0.7 kcal/mol, ΔE 2.1 ± 0.6 kcal/mol